Computed reactions and their energies (gas phase, no zero-point energy; products apart; closed-shell steps only; ±0.02 eV)

{"reactant": "C=C(S)/C(F)=N/CC", "reactions_ev": [{"product": "C=C([S-])/C(F)=[NH+]/CC", "reaction_energy": 0.58, "type": "[1,4] hydrogen shift"}, {"product": "C/C=N/C(F)=C(/C)S", "reaction_energy": 0.03, "type": "[1,5] hydrogen shift"}]}


{"reactant": "NC1=CNN1", "reactions_ev": [{"product": "N=CC(=N)N", "reaction_energy": -2.27, "type": "ring opening"}, {"product": "NC1C=[NH+][N-]1", "reaction_energy": 0.82, "type": "[1,2] hydrogen shift"}, {"product": "[NH-]C1=CN[NH2+]1", "reaction_energy": 1.61, "type": "[1,3] hydrogen shift"}]}


{"reactant": "CCN/C(C)=C\\SC", "reactions_ev": [{"product": "C=C.CSCC(C)=N", "reaction_energy": 0.84, "type": "loss of ethylene"}, {"product": "CC/N=C(\\C)CSC", "reaction_energy": -0.06, "type": "[1,3] hydrogen shift"}, {"product": "C.CC/N=C(\\C)C=S", "reaction_energy": 0.67, "type": "loss of methane"}]}